Ring opening, calculated barrier and reaction energy (electronic energies, gas phase; closed-shell steps only)

(barrier, reaction energy; kJ/mol)
NC1=C(SCO)C(=S)O1 → NC(=O)C(=C=S)SCO: 5 ± 3, -90 ± 3
O=NC1(CCl)NP1 → [O-]/N=C(/CCl)[NH+]=P: 108 ± 9, -7 ± 2
C[SiH]1C=CNC1 → C=[NH+][CH-]/C=[SiH]/C: 309 ± 9, 265 ± 9
CSC1(F)CC=C1F → C=C/C(F)=C(/F)SC: 148 ± 3, -9 ± 2
N[C@H](Cl)CC1=CC[C@H]1O → C=C/C(=C/O)CC(N)Cl: 119 ± 3, -43 ± 3
CC[C@H]1NN[C@]1(C)N → CCC(N[NH-])C(C)=[NH2+]: 200 ± 9, 190 ± 9
C#C[C@]12NOC[C@H]1O2 → C#C[C-]1NOCC=[O+]1: 250 ± 9, 136 ± 2